Addition, calculated (gas phase, no zero-point energy; relative to separate molecules; closed-shell steps only)

(barrier, reaction energy; kcal/mol)
C/C(S)=C(\O)S.C=CC(C)(Cl)Br | C[C@@](Cl)(Br)CC[C@@](C)(S)C(O)=S | 16.8 ± 0.8 | -39.9 ± 0.9
C/C(S)=C(/N)Cl.C=C(C)C#CS | C=C(C)/C(=C\S)C(N)(Cl)C(C)=S | 16.9 ± 0.9 | -34.5 ± 0.8
CC1=CSCC1.CN=C=C=CP | CN=C=C(C=P)[C@@H]1SCC[C@H]1C | 20.1 ± 0.8 | -40.7 ± 0.8
ClC1CC=NO1.FC(Cl)N=S | F/C(Cl)=N\S[C@@H]1C[C@@H](Cl)ON1 | 21.9 ± 2.1 | -33.1 ± 2.1
C=C1NC1(O)F.C=CONC | CNO[C@@H](C)CC1=N[C@]1(O)F | 24.2 ± 0.8 | -37.9 ± 0.8
CCC1C=CC1.O=CC(=O)S | CC[C@@H]1CC[C@@H]1OC(=S)C=O | 26.3 ± 0.8 | -20.4 ± 0.8
C/C(F)=C(/O)Cl.C=C1SPS1 | CC(F)(CC1SPS1)C(=O)Cl | 26.9 ± 0.8 | -41.2 ± 0.8
C#C/C(Br)=C\O.CC1(N)CC1 | [CH-]=C([NH2+]C1(C)CC1)/C(Br)=C\O | 30.1 ± 0.8 | 23.9 ± 0.8
C=CCCl.Cc1co[nH]sn1C#N | Cc1co[nH]sn1C(=N)C/C=C/Cl | 32.7 ± 0.9 | -20.9 ± 0.9
C=NC(=O)NBr.S[C@@]12C[C@@H]1[C@H]2Cl | O=C(NBr)NCS[C@@]12C[C@@H]1[C@H]2Cl | 35.9 ± 0.8 | -27.8 ± 0.8
CC1C=NC1.C[C@@H](P)[C@@H](C)P | C[C@@H]1CN[C@H]1P[C@H](C)[C@@H](C)P | 38.2 ± 0.8 | -22.1 ± 0.8
C=C1CC(=N)S1.ClC1=CCCO1 | C[C@@]1([C@]2(Cl)C=CCO2)CC(=N)S1 | 41.7 ± 0.8 | -32.8 ± 0.8
C=CC(N)SN.O=C/C(S)=N\O | C[C@@H]([C@H](N)SN)N(O)C(S)=C=O | 44.4 ± 0.9 | -5.8 ± 0.8
C1=CC2C=C2O1.CN(C=N)CS | CN(/C=N/[C@@H]1C[C@H]2C=C2O1)CS | 45.3 ± 0.8 | -24.2 ± 0.9
CNN(C)CN.SC1=CSC1 | CNN(C)CN[C@@H]1SC[C@H]1S | 45.5 ± 0.8 | -20.9 ± 0.8
CN1CNP1C.CON1C=CC1 | CON1CC(N2CN(C)P2C)C1 | 46.5 ± 0.8 | -25.4 ± 0.8
Clc1nnn[nH]1.OC#CBNS | OC#CB(NS)N1N=NC(Cl)N1 | 47.0 ± 0.9 | -19.1 ± 0.8
C/C=N/CC=N.NC1=CCCP1 | CCN(CC=N)C1CCPC1=N | 49.9 ± 0.8 | -6.9 ± 0.8
C/C=C(/Br)CF.CCB(O)CC | CCB(CC)OC(Br)(CC)CF | 55.3 ± 0.8 | -15.5 ± 0.8
CC1N=C1CBr.NC(=O)CCS | CC1=N[C@@]1(CBr)[C@](N)(O)CCS | 56.4 ± 0.8 | -7.7 ± 0.8
C=C(C)OCS.FC(CS)CCl | C[C@@H](CSC[C@@H](F)CCl)OCS | 66.9 ± 0.9 | -17.1 ± 0.8
CNC=C(C)C.OCCC(F)S | CN[C@@H](C(C)C)[C@H](CO)[C@@H](F)S | 67.9 ± 0.9 | -14.6 ± 0.8
C#CN=C=S.COCCOC | C#C/N=C(/S)COCCOC | 73.7 ± 0.8 | -10.4 ± 0.8
CCCOBr.O=C(Br)N1PS1 | OC(Br)(CCCOBr)N1PS1 | 81.3 ± 0.8 | -7.9 ± 0.8
CC(C)=C=CO.CCP(C)Cl | CCP(Cl)CC(C)(C)/C=C\O | 88.7 ± 0.8 | -32.0 ± 0.8